Calculated relative energies of isomers, kcal/mol (gas phase, no zero-point energy; best shapes found; machine-learned potential, ±0.8 kcal/mol)

| isomer | energy |
|---|---|
| C[C@@H]1CO[C@](C)(S)S[C@H]1C#N | 0.0 |
| CC(=S)S[C@@H](C#N)[C@H](C)CO | 3.7 |
| C[C@@H]1CO[C@@]2(S)CC(=N)[C@@H]1S2 | 4.5 |
| CC(=S)OC[C@@H](C)[C@@H](S)C#N | 4.8 |
| C=C(C)[C@H](C#N)S[C@](C)(O)S | 11.3 |
| C=CCOC(C)(S)SC=C=N | 49.2 |

| isomer | energy |
|---|---|
| CC/C=C\C=C/C(=O)Br | 0.0 |
| CC/C=C1/CC=C(Br)O1 | 11.4 |
| CC/C=C1/CC1C(=O)Br | 17.6 |
| C/C=C/[C@@]12C[C@@H]1[C@H](Br)O2 | 38.7 |